Loss of methane, calculated (electronic energies, gas phase; closed-shell steps only; from a machine-learned potential)

barrier in kcal/mol
C=C(C)C(C)(N)OCC → C.C=C(C)C(=N)OCC: 91 ± 2
C[C@]1(O)CC[C@H]2[SiH2]C[C@H]21 → C.O=C1CC[C@H]2[SiH2]C[C@@H]12: 87 ± 1
CC1(C)CCCC1(C)O → C.CC1(C)CCCC1=O: 86 ± 1
C[C@@H](/C=C\O)C(=O)[C@H](C)PN → C.CC(PN)C(=O)/C=C/C=O: 71 ± 1
COCC(C)P(C)OC → C.CO/C=C/P(C)OC: 94 ± 2
CC(P)CCN → C.NCCC=P: 89 ± 2
CC1=C=C(F)[C@H](O)[C@@H](C)N1 → C.CC1=C=C(F)C(O)C=N1: 98 ± 1
C=CC1=NC(C)(N)OC1 → C.C=Cc1coc(N)n1: 69 ± 1
CC(=O)[C@H](C)[C@@](C)(N)Cl → C.CC(=N)C(C)C(=O)Cl: 73 ± 1
CO/N=C\CSC=N → C.N=CS/C=C/N=O: 83 ± 1